Loss of methylamine, calculated reaction energy and barrier (gas phase, no zero-point energy; products apart; closed-shell steps only; from a machine-learned potential, ±3 kJ/mol)

(reaction energy, barrier; kJ/mol)
CNC(=O)CC1CC1 → CN.O=C=CC1CC1: 182, 313
CN(C)CC(=O)NCCN → C=NC(=O)CN(C)C.CN: 160, 503
NCC(=O)NCc1ccc(F)cc1 → CN.O=C=NCc1ccc(F)cc1: 96, 379
NCCNC(=O)CCN → C=NC(=O)CCN.CN: 155, 421
CNC(=O)CCCO → CN.O=C1CCCO1: 54, 195
CC(=O)OCNC(=O)CN → CC(=O)OCN=C=O.CN: 101, 389